Lowest calculated barriers found (gas phase, no zero-point energy; products apart; closed-shell steps only; machine-learned potential)

**C=Cc1cccc(C(F)(F)F)c1**
1. C=CC1=C=C(C(F)(F)F)C=CC1; barrier 4.74 ± 0.04 eV; ΔE 3.18 ± 0.04 eV

**OCCc1cccc(Cc2ccccc2)c1**
1. C=C1C=C(Cc2ccccc2)C=CC1.C=O; barrier 2.69 ± 0.03 eV; ΔE 2.19 ± 0.03 eV

**CC(=O)Nc1cccc(CO)c1**
1. C=O.CC(=O)Nc1ccccc1; barrier 3.93 ± 0.04 eV; ΔE 0.85 ± 0.04 eV

**Fc1cccc(S)c1**
1. FC1=CC(=S)CC=C1; barrier 2.76 ± 0.03 eV; ΔE 0.97 ± 0.02 eV
2. FC1=CC=CC(=S)C1; barrier 2.80 ± 0.02 eV; ΔE 0.98 ± 0.02 eV

**COCc1cccc(CCO)c1**
1. C=C1C=C(COC)C=CC1.C=O; barrier 2.67 ± 0.02 eV; ΔE 2.18 ± 0.02 eV
2. C=C1C=CC=C(CCO)C1.C=O; barrier 2.82 ± 0.02 eV; ΔE 1.67 ± 0.02 eV
3. C.O=Cc1cccc(CCO)c1; barrier 3.97 ± 0.09 eV; ΔE -0.18 ± 0.02 eV
4. C=O.COCc1cccc(C)c1; barrier 4.03 ± 0.02 eV; ΔE 0.83 ± 0.02 eV

**C#Cc1cccc(CC(=O)O)c1**
1. C#CC1=CC(=C)CC=C1.O=C=O; barrier 2.42 ± 0.02 eV; ΔE 1.09 ± 0.02 eV
2. C#Cc1cccc(C)c1.O=C=O; barrier 3.25 ± 0.02 eV; ΔE -0.28 ± 0.02 eV
3. C#Cc1cccc(C=C=O)c1.O; barrier 3.54 ± 0.02 eV; ΔE 1.48 ± 0.02 eV
4. C#C[C@H]1C=CC=C2CC(=O)O[C@@H]21; barrier 3.77 ± 0.02 eV; ΔE 1.34 ± 0.02 eV

**COc1cccc(S(C)=O)c1**
1. [CH2-][S+](O)c1cccc(OC)c1; barrier 2.24 ± 0.03 eV; ΔE 1.34 ± 0.03 eV
2. COC1=C[C-]2C=CC1O[S+]2C; barrier 3.79 ± 0.03 eV; ΔE 3.33 ± 0.04 eV
3. [CH2-][S+]1OC2C1=CC=CC2OC; barrier 5.60 ± 0.03 eV; ΔE 2.96 ± 0.03 eV

**O=Cc1cccc([N+](=O)[O-])c1**
1. O=CC1=CC=CC2=[N+]([O-])OC12; barrier 2.78 ± 0.03 eV; ΔE 2.38 ± 0.04 eV
2. O=Cc1cccc(ON=O)c1; barrier 2.79 ± 0.03 eV; ΔE 0.05 ± 0.03 eV